Calculated relative energies of isomers, kJ/mol (gas phase, electronic energies; best shapes found; machine-learned potential, ±3 kJ/mol)

C/N=C/[SiH](BCl)CN  0
B[Si](Cl)(/C=N\C)CN  0
C[N+]#C[SiH]([BH2-]Cl)CN  23